Computed reactant, transition state and product (electronic energies, gas phase; machine-learned potential, ±0.02 eV)

C=CCC(C=C)OC(C)=O → C=CC/C=C/COC(C)=O ([3,3] sigmatropic shift)

Reactant (Å):
C 2.67 1.62 -0.74
C 1.78 0.82 0.16
O 1.93 0.68 1.34
O 0.76 0.29 -0.54
C -0.17 -0.54 0.21
C -1.50 -0.44 -0.51
C 0.35 -1.94 0.25
C 0.75 -2.53 1.37
C -2.06 0.95 -0.51
C -3.23 1.27 0.05
H 3.00 1.01 -1.57
H 3.52 1.98 -0.17
H 2.12 2.47 -1.15
H -0.24 -0.14 1.22
H -1.36 -0.79 -1.54
H -2.20 -1.13 -0.03
H 0.39 -2.46 -0.70
H 1.11 -3.55 1.37
H 0.74 -2.00 2.32
H -1.47 1.71 -0.99
H -3.84 0.53 0.54
H -3.59 2.29 0.03

Transition state (Å), 1.88 eV above it:
C 2.79 1.08 -0.90
C 1.86 0.54 0.15
O 2.36 -0.20 1.05
O 0.63 0.83 0.05
C -0.62 -0.65 0.54
C -1.64 -0.40 -0.53
C 0.23 -1.75 0.52
C 1.19 -1.73 1.52
C -2.22 0.99 -0.49
C -3.50 1.24 -0.25
H 2.99 0.28 -1.63
H 3.74 1.35 -0.45
H 2.35 1.92 -1.41
H -0.81 -0.18 1.49
H -1.20 -0.61 -1.50
H -2.44 -1.13 -0.37
H 0.40 -2.29 -0.40
H 2.01 -2.43 1.51
H 0.97 -1.27 2.46
H -1.52 1.79 -0.67
H -4.21 0.45 -0.06
H -3.88 2.26 -0.23

Product (Å), at +0.04 eV:
C 3.37 1.72 -0.22
C 2.26 1.01 0.51
O 2.46 -0.33 0.48
O 1.34 1.54 1.06
C -0.94 -0.90 0.47
C -2.12 -1.12 -0.44
C 0.29 -1.36 0.23
C 1.44 -1.11 1.14
C -2.64 0.18 -0.98
C -3.87 0.64 -0.77
H 3.54 1.26 -1.18
H 4.28 1.63 0.36
H 3.11 2.77 -0.33
H -1.11 -0.30 1.35
H -1.82 -1.77 -1.26
H -2.92 -1.63 0.11
H 0.49 -1.94 -0.67
H 1.95 -2.04 1.40
H 1.12 -0.60 2.05
H -1.94 0.77 -1.56
H -4.59 0.08 -0.18
H -4.19 1.59 -1.17

Changing bonds at start, saddle and product (Å; atoms numbered as listed): O4–C5 1.45, 2.00, 3.39; O3–C8 3.42, 1.98, 1.44


C=C(/C=C/SC)COC → C=C(C)/C=C/SC.C=O (loss of formaldehyde)

Reactant (Å):
C 1.45 1.29 -0.28
C 0.39 0.56 -0.65
C -0.32 -0.36 0.25
C 0.27 -1.01 1.26
C -0.16 0.64 -2.05
O -1.52 1.02 -2.08
C -1.71 2.37 -1.67
S -0.60 -2.00 2.40
C 0.72 -3.13 2.89
H 1.95 1.93 -1.00
H 1.84 1.27 0.72
H -1.37 -0.53 0.04
H 1.34 -0.90 1.45
H 0.44 1.34 -2.64
H -0.13 -0.34 -2.52
H -2.77 2.59 -1.80
H -1.43 2.52 -0.63
H -1.12 3.04 -2.30
H 1.05 -3.73 2.05
H 0.31 -3.78 3.66
H 1.55 -2.57 3.31

Transition state (Å), 2.07 eV above it:
C 0.80 1.55 -0.35
C 0.30 0.31 -0.82
C -0.28 -0.69 0.06
C 0.14 -0.94 1.31
C -0.06 0.33 -2.17
O -1.52 1.44 -2.11
C -1.30 2.57 -1.51
S -0.68 -2.07 2.36
C 0.70 -3.16 2.78
H 1.53 2.07 -0.96
H 0.93 1.69 0.72
H -1.09 -1.28 -0.34
H 1.00 -0.42 1.73
H 0.52 0.92 -2.86
H -0.56 -0.53 -2.60
H -2.02 2.86 -0.74
H -0.25 2.33 -0.65
H -0.86 3.39 -2.09
H 1.03 -3.71 1.91
H 0.34 -3.85 3.54
H 1.53 -2.58 3.19

Product (Å), at +0.11 eV:
C 1.75 1.08 -0.60
C 0.67 0.22 -1.18
C -0.09 -0.64 -0.29
C 0.07 -0.70 1.04
C 0.40 0.23 -2.50
O -3.19 1.35 -2.35
C -2.42 1.71 -1.50
S -0.96 -1.64 2.08
C 0.19 -1.99 3.42
H 2.24 1.66 -1.38
H 2.51 0.48 -0.09
H -0.85 -1.27 -0.75
H 0.83 -0.10 1.54
H 0.95 0.85 -3.18
H -0.39 -0.39 -2.91
H -2.27 1.15 -0.57
H 1.34 1.78 0.14
H -1.81 2.62 -1.63
H 1.01 -2.61 3.08
H -0.37 -2.52 4.19
H 0.57 -1.06 3.85

Changing bonds at start, saddle and product (Å; atoms numbered as listed): C5–O6 1.41, 1.84, 3.76; C7–H17 1.09, 1.38, 4.10; C1–H17 3.15, 1.34, 1.09